Computed reactions and their energies (electronic energies, gas phase; reactants and products apart)

C[C@@H]([SiH3])[C@]1(Cl)NN1C
  CC([SiH3])C1=NN1C.Cl   reaction energy 105 ± 2 kJ/mol  (loss of hydrogen chloride)
  C/C=C(\Cl)N(C)N[SiH3]   reaction energy -70 ± 2 kJ/mol
  CC([SiH3])C(=N)N(C)Cl   reaction energy -43 ± 2 kJ/mol
  C/C([SiH3])=C1\NN1C.Cl   reaction energy 97 ± 2 kJ/mol  (loss of hydrogen chloride)
  C[C@@H]1N(C)[C@@]1(Cl)N[SiH3]   reaction energy -120 ± 2 kJ/mol
  C/C([SiH3])=C1/NN1C.Cl   reaction energy 98 ± 2 kJ/mol  (loss of hydrogen chloride)

* * *

CC[C@@H]1[C@H]2O[C@@]12O
  CC/C=C\C(=O)O   reaction energy -335 ± 1 kJ/mol
  CC/C=C(\O)C=O   reaction energy -277 ± 1 kJ/mol
  CC/C=C/O[C]O   reaction energy -99 ± 1 kJ/mol

* * *

C=C(CN)CS.CC12C=C1N2
  C=C(CN)CS[C@@H]1[C-]2[NH2+][C@@]21C   reaction energy -48 ± 3 kJ/mol  (addition)
  C[C@@](CN)(CS)[C@@H]1C2=N[C@@]21C   reaction energy -126 ± 3 kJ/mol  (addition)
  C=C(CS)CNC1C=C(C)N1   reaction energy -284 ± 3 kJ/mol